Loss of methanol: 12 computed examples (gas phase, electronic energies; products apart, ions in contact; closed-shell steps only)

(barrier, reaction energy; kcal/mol)
CO[C@@](N)(S)[C@]1(N)CN1 | CO.NC(=S)C1(N)CN1 | 30.6 ± 0.6 | -0.3 ± 0.6
C=C([O-])OC | C#C[O-].CO | 36.4 ± 0.3 | 15.7 ± 0.2
CO[C@@H](O)[Si@@H](C)[C@H](C)S | CO.C[C@H](S)[Si@H](C)C=O | 46.1 ± 0.6 | 16.9 ± 0.6
CNCSC(=O)OC | CN1CSC1=O.CO | 59.3 ± 0.6 | 17.3 ± 0.6
CON1CC1C(=O)Cl | CO.O=C(Cl)C1=NC1 | 60.1 ± 0.6 | -0.5 ± 0.6
CCC(CO)C(C)(C)OC | C=C(C)C(CC)CO.CO | 64.9 ± 0.4 | 16.8 ± 0.4
COC(C)(CCO)SC | C=C(CCO)SC.CO | 65.7 ± 0.6 | 16.2 ± 0.6
CON1CCOC1 | C1=NCCO1.CO | 66.7 ± 0.5 | -29.2 ± 0.5
CCCC(F)(CC)OC | C/C=C(\F)CCC.CO | 75.5 ± 0.6 | 24.4 ± 0.6
CC1=C(C)[C@@H](CO)[C@@H](C)[C@@H]1O | CC1=CC(C)C(O)=C1C.CO | 81.0 ± 0.5 | 19.5 ± 0.4
CN/N=C/C(=O)OC | C/N=N/C=C=O.CO | 91.3 ± 0.6 | 41.3 ± 0.6
CC(C)(Cl)C(O)CO | CC(C)(Cl)C=O.CO | 104.2 ± 0.6 | 19.9 ± 0.6